[1,5] hydrogen shift, calculated (electronic energies, gas phase; closed-shell steps only)

(barrier, reaction energy; kcal/mol)
C/C(C(=O)Cl)=C(/N)O>>C/C(C(=N)O)=C(/O)Cl  13.6 ± 0.6  12.1 ± 0.6
C=CCP(=[N+]=N)=C([O-])P>>C=CCP(#[N+]N)C([O-])=P  16.5 ± 0.6  10.9 ± 0.6
OC/N=N\C(=S)C#CCl>>O/C=N\N=C(/S)C#CCl  19.4 ± 0.7  -30.7 ± 0.6
CN/C(=C/CCO)N=O>>CNC(/C=C\CO)=N/O  28.6 ± 0.7  -13.8 ± 0.6
CC(C)C1=CC=C(O)C1CN>>CC(C)C1=C(CN)C(O)C=C1  36.2 ± 0.8  7.4 ± 0.8
C/C=C(C)\C=C1\CO1>>C=C/C(C)=C\C1CO1  38.4 ± 0.5  -4.3 ± 0.3
C=C(C)/C(O)=C(\CC)CO>>C/C=C(/CO)C(O)=C(C)C  39.0 ± 0.4  -0.3 ± 0.4
CNC#CC(C)=C=C=C=O>>CN=C=C=C(C)C=C=C=O  65.8 ± 0.8  -8.2 ± 0.8
CC1=CC=COC1>>C=C1C=CCOC1  70.1 ± 0.3  4.8 ± 0.3
CCc1ccncc1C>>C=C1C=NCC=C1CC  92.0 ± 0.6  28.0 ± 0.6